Computed reactions, easiest found (gas phase, no zero-point energy; relative to separate molecules)

reactant: C=CC(=C)OC.N=Cc1ccccc1
product: COC1=CC[C@H]2C=CC(C=N)=C[C@H]2C1
reaction energy: -8.5 ± 1.0 kcal/mol
barrier: 41.0 ± 1.0 kcal/mol

reactant: C=CC(=C)OC.C=N
product: COC1=CCNCC1
reaction energy: -34.7 ± 0.6 kcal/mol
barrier: 25.7 ± 0.6 kcal/mol

reactant: C=CC(=C)OC.C=N
product: COC1=CCCNC1
reaction energy: -34.3 ± 0.6 kcal/mol
barrier: 28.9 ± 0.6 kcal/mol

reactant: C=CC(=C)OC.C=N
product: C=C=C(CCN)OC
reaction energy: -5.6 ± 0.6 kcal/mol
barrier: 40.4 ± 0.6 kcal/mol

reactant: C=CC(=C)OC.C=N
product: C/C=C(\CC=N)OC
reaction energy: -25.0 ± 0.6 kcal/mol
barrier: 40.6 ± 0.6 kcal/mol

reactant: C=CC(=C)OC.C=N
product: CO/C(C)=C/CC=N
reaction energy: -27.3 ± 0.6 kcal/mol
barrier: 41.9 ± 0.6 kcal/mol

reactant: C=CC(=C)OC.C=N
product: C=C=C(CNC)OC
reaction energy: 1.8 ± 0.6 kcal/mol
barrier: 56.5 ± 0.6 kcal/mol

reactant: C=CC(=C)OC.C=N
product: C/C=C(/CC=N)OC
reaction energy: -23.8 ± 0.6 kcal/mol
barrier: 67.5 ± 0.6 kcal/mol

reactant: C=CC(=C)OC.N#CC=N
product: C=CC(C)(/N=C\C#N)OC
reaction energy: -15.9 ± 0.7 kcal/mol
barrier: 44.9 ± 0.7 kcal/mol

reactant: C=CC(=C)OC.N#CC=N
product: C=C(OC)C1CN=C=CN1
reaction energy: 22.9 ± 0.7 kcal/mol
barrier: 49.0 ± 0.7 kcal/mol

reactant: C=CC(=C)OC.N#CC=N
product: C=C(CCN=C=C=N)OC
reaction energy: 22.9 ± 0.7 kcal/mol
barrier: 49.1 ± 0.7 kcal/mol

reactant: C=CC(=C)OC.N=CCN
product: COC1=CCC(CN)NC1
reaction energy: -30.8 ± 0.7 kcal/mol
barrier: 29.1 ± 0.7 kcal/mol

reactant: C=CC(=C)OC.N=CCN
product: C=C[C@](C)(OC)[C@H](N)C=N
reaction energy: -19.2 ± 0.7 kcal/mol
barrier: 39.9 ± 2.1 kcal/mol

reactant: C=CC(=C)OC.N=CCN
product: C/C=C(\CC(=N)CN)OC
reaction energy: -25.1 ± 0.7 kcal/mol
barrier: 43.3 ± 0.7 kcal/mol

reactant: C=CC(=C)OC.N=CCN
product: C=C(OC)[C@H](C)[C@H](N)C=N
reaction energy: -23.4 ± 0.7 kcal/mol
barrier: 45.5 ± 2.1 kcal/mol

reactant: C=CC(=C)OC.N=CCN
product: C=CC(CN/C=C\N)OC
reaction energy: -11.4 ± 0.7 kcal/mol
barrier: 51.1 ± 0.7 kcal/mol

reactant: C=CC(=C)OC.N=CCN
product: C=C(OC)C(C)NCC=N
reaction energy: -18.8 ± 0.7 kcal/mol
barrier: 55.1 ± 0.7 kcal/mol

reactant: C=CC(=C)OC.N=CCN
product: C=CC(C)(NCC=N)OC
reaction energy: -15.5 ± 0.7 kcal/mol
barrier: 60.7 ± 0.7 kcal/mol

reactant: C=CC(=C)OC.N=CCN
product: C=C=C(CNCCN)OC
reaction energy: 5.5 ± 0.7 kcal/mol
barrier: 60.8 ± 0.7 kcal/mol

reactant: C=CN(C)C.N=CC(F)F
product: CN(C)[C@H]1C[C@@H](C(F)F)N1
reaction energy: -16.6 ± 0.7 kcal/mol
barrier: 32.6 ± 0.7 kcal/mol

reactant: C=CN(C)C.N=CC(F)F
product: CC(/N=C\C(F)F)N(C)C
reaction energy: -15.2 ± 0.7 kcal/mol
barrier: 39.1 ± 0.7 kcal/mol

reactant: C=CN(C)C.N=CC(F)F
product: CN(C)CCC(=N)C(F)F
reaction energy: -22.6 ± 0.7 kcal/mol
barrier: 43.2 ± 0.7 kcal/mol

reactant: C=CN(C)C.N=CC(F)F
product: CN(C)[C@H](F)C[C@H](F)C=N
reaction energy: -24.1 ± 0.7 kcal/mol
barrier: 72.3 ± 0.7 kcal/mol

reactant: C=CN(C)C.N#CCC=N
product: CC(N/C=C\C#N)N(C)C
reaction energy: -24.6 ± 0.7 kcal/mol
barrier: 22.3 ± 0.7 kcal/mol

reactant: C=CN(C)C.N#CCC=N
product: C=CNC(CC#N)N(C)C
reaction energy: -16.1 ± 0.7 kcal/mol
barrier: 45.2 ± 0.8 kcal/mol

reactant: C=CN(C)C.N#CCC=N
product: C/N=C\C/C(CC=N)=N\C
reaction energy: -4.6 ± 0.7 kcal/mol
barrier: 80.9 ± 2.1 kcal/mol

reactant: C=CN(C)C.N=Cc1ccc(Cl)cc1
product: CN(C)[C@H]1C[C@H]2C=C(Cl)C=CC2=CN1
reaction energy: -6.4 ± 1.0 kcal/mol
barrier: 32.6 ± 1.0 kcal/mol

reactant: C=CN(C)C.N=Cc1ccc(Cl)cc1
product: CN(C)[C@H]1C[C@@H]2C=C(C=N)[C@H]1C=C2Cl
reaction energy: 5.2 ± 1.0 kcal/mol
barrier: 34.9 ± 1.0 kcal/mol

reactant: C=CN(C)C.N=Cc1ccc(Cl)cc1
product: CN(C)[C@H]1C[C@@]2(C=N)C=C[C@]1(Cl)C=C2
reaction energy: 11.8 ± 1.0 kcal/mol
barrier: 39.5 ± 1.0 kcal/mol

reactant: C=CN(C)C.N=Cc1ccc(Cl)cc1
product: C=C(N(C)C)[C@@]1(C=N)C=C[C@H](Cl)C=C1
reaction energy: 17.8 ± 1.0 kcal/mol
barrier: 71.4 ± 1.0 kcal/mol

reactant: C=CN(C)C.CC(C)(C)C=N
product: CC(/N=C\C(C)(C)C)N(C)C
reaction energy: -12.5 ± 0.8 kcal/mol
barrier: 45.0 ± 0.8 kcal/mol